Calculated relative energies of isomers, kcal/mol (gas phase, electronic energies; best shapes found; ±0.6 kcal/mol)

isomer,energy
CCC(N)C(=O)NC,0.0
CCC(N)/C(O)=N\C,16.5
CN[C@@H]1OCC[C@@H]1N,24.0
CC/C(N)=C(\O)NC,26.6
CC[C@@H]1N[C@@]1(O)NC,36.8

isomer,energy
C=CCCNC(=O)C(C)N,0.0
CC(N)C1=NCCCCO1,10.3
C=CCCN/C(O)=C(/C)N,26.1

isomer,energy
CNC(=O)C(N)NC(C)=O,0.0
CNC(=O)C([NH3+])/N=C(/C)[O-],27.1
C=C1N[C@@H](N)[C@](O)(NC)O1,39.1

isomer,energy
C=N/C=C(\C#N)CO,0.0
CN=C=C(C#N)CO,5.4
C/N=C/C1(C#N)CO1,15.0